Calculated reactions, lowest barriers found (gas phase, electronic energies; relative to separate molecules; machine-learned potential, ±0.7 kcal/mol)

reaction, barrier, reaction energy (kcal/mol)
C=CN(C)C.CP(C)C=N -> CC(/N=C/P(C)C)N(C)C | 42.7 | -20.7
C=CN(C)C.CP(C)C=N -> CN(C)CC/N=C\P(C)C | 83.2 | -14.8
C=CN(C)C.CP(C)C=N -> CN(C)CCCP(C)C=N | 92.7 | -17.0
C=CCC=N.C=CN(C)C -> CN(C)CCC/C=C/C=N | 39.4 | -22.6
C=CCC=N.C=CN(C)C -> C=CN(C)CCCCC=N | 89.1 | -24.0